Calculated reactions (gas phase, electronic energies; closed-shell steps only)

Start: N#Cc1ccc(CC(=O)Cl)cc1

| product | barrier (eV) | kind |
|---|---|---|
| N#CC1=CC/C(=C\C(=O)Cl)C=C1 | 3.94 ± 0.04 | hydrogen shift |

* * *

Start: O=C(Cl)CS

| product | barrier (eV) | kind |
|---|---|---|
| Cl.O=C1CS1 | 1.70 ± 0.02 | loss of hydrogen chloride |
| Cl.O=C=CS | 1.91 ± 0.02 | loss of hydrogen chloride |
| OC1(Cl)CS1 | 1.99 ± 0.02 |  |
| O/C(Cl)=C/S | 3.15 ± 0.02 | [1,3] hydrogen shift |
| O/C(Cl)=C\S | 3.27 ± 0.02 | [1,3] hydrogen shift |

* * *

Start: O=C(Cl)CCCl

| product | barrier (eV) | kind |
|---|---|---|
| Cl.O=C=CCCl | 2.02 ± 0.02 | loss of hydrogen chloride |
| C=CC(=O)Cl.Cl | 2.67 ± 0.02 | loss of hydrogen chloride |
| C=C.O=C(Cl)Cl | 3.15 ± 0.02 | loss of ethylene |
| O/C(Cl)=C/CCl | 3.23 ± 0.02 | [1,3] hydrogen shift |
| CC(Cl)C(=O)Cl | 3.65 ± 0.02 |  |
| ClCCCl.[C-]#[O+] | 3.66 ± 0.02 | loss of carbon monoxide |
| O=C(CCl)CCl | 3.82 ± 0.02 |  |